Computed activation energies (gas phase, electronic energies; closed-shell steps only)

CCCN(C)[C@@H](CN)[C@@H](C)O
  CCCN(C)[C-](C[NH3+])C(C)O   activation energy 69.4 ± 0.8 kcal/mol  ([1,3] hydrogen shift)
  CCC[N+]1(C)C(C)C1CN.[OH-]   activation energy 72.2 ± 0.8 kcal/mol  (loss of hydroxide)
  CC=O.CCCN(C)CCN   activation energy 95.1 ± 0.8 kcal/mol  (loss of acetaldehyde)

C[C@@H](N)OC[C@@H]1CS1
  CC=N.OCC1CS1   activation energy 50.7 ± 0.6 kcal/mol
  CC(N)OC/C=C/S   activation energy 58.9 ± 2.1 kcal/mol
  CC(N)O/C=C/CS   activation energy 60.5 ± 0.6 kcal/mol
  C=C(S)COC(C)N   activation energy 61.5 ± 2.1 kcal/mol
  CC(N)OC/C=C\S   activation energy 62.9 ± 2.1 kcal/mol